Lowest calculated barriers found (electronic energies, gas phase; products apart; ±0.7 kcal/mol)

COC(CN)/N=C/CCCl

| product | reaction energy (kcal/mol) | barrier (kcal/mol) | kind |
|---|---|---|---|
| C=O.NC/C=N/CCCCl | 14.8 | 46.2 | loss of formaldehyde |
| C=O.NC/C=N\CCCCl | 17.3 | 52.5 | loss of formaldehyde |
| CO[C@@H]1CN[C@H](CCCl)N1 | -7.8 | 53.8 |  |
| C=N.CO/C=N/CCCCl | 14.8 | 55.2 |  |
| C=C/C=N/C(CN)OC.Cl | 16.2 | 61.0 | loss of hydrogen chloride |
| COC(CN)N/C=C/CCl | 2.6 | 67.6 | [1,3] hydrogen shift |
| CO.N/C=C/N=C/CCCl | 12.9 | 69.7 | loss of methanol |

COC1(C(=O)F)CS1

| product | reaction energy (kcal/mol) | barrier (kcal/mol) | kind |
|---|---|---|---|
| CO/C(=C/S)C(=O)F | 0.9 | 53.1 |  |
| COC(C=S)C(=O)F | 7.2 | 55.5 |  |
| C=O.O/C(F)=C1/CS1 | 44.2 | 78.8 | loss of formaldehyde |